Easiest reactions found, calculated (gas phase, no zero-point energy; relative to separate molecules; from a machine-learned potential)

From C=NB(C)CC.OC1OC1(Cl)Cl

| product | barrier (kcal/mol) | reaction energy (kcal/mol) | kind |
|---|---|---|---|
| C=NB(CC)OC(O)C(C)(Cl)Cl | 48.6 ± 2.2 | -60.7 ± 0.8 |  |